Calculated reaction energies (electronic energies, gas phase; reactants and products apart; closed-shell steps only; from a machine-learned potential)

**N=C(CS)c1ccc(N)cc1**
→ NC(C[S-])=C1C=CC(=[NH2+])C=C1: ΔE 13.3 ± 0.8 kcal/mol  ([1,4] hydrogen shift)
→ N=C1CS[C@H]2C=C(N)C=C[C@H]12: ΔE 21.8 ± 0.8 kcal/mol
→ N=C1C=CC(C(=N)CS)=CC1: ΔE 29.0 ± 0.8 kcal/mol  ([1,3] hydrogen shift)
→ N#CCS.Nc1ccccc1: ΔE 12.5 ± 0.8 kcal/mol
→ CS.N#Cc1ccc(N)cc1: ΔE 5.9 ± 0.8 kcal/mol  (loss of methanethiol)
**C=[N+](C)[O-].N=CC[SiH3]**
→ CN1CNC(C[SiH3])O1: ΔE -24.1 ± 0.6 kcal/mol  ([3+2] cycloaddition)
→ CN([O-])C/[NH+]=C\C[SiH3]: ΔE 21.2 ± 2.1 kcal/mol  (addition)
→ CN(O)CN/C=C\[SiH3]: ΔE -17.9 ± 0.6 kcal/mol  (addition)
→ C=NC.N=CC[SiH2]O: ΔE -73.7 ± 0.6 kcal/mol
→ C=CN.[CH]N(C)O[SiH3]: ΔE 9.7 ± 0.6 kcal/mol
→ CN(O)CC(=N)C[SiH3]: ΔE -24.8 ± 0.6 kcal/mol  (addition)
**CC[C@H]1S[C@@H](O)C(C)(C)S1**
→ CCC(S)SC(C)(C)C=O: ΔE 12.8 ± 0.7 kcal/mol
→ CC[CH-][S+]1SC(O)C1(C)C: ΔE 43.8 ± 0.7 kcal/mol  ([1,2] shift of a group)
→ C/C=C/SC(O)C(C)(C)S: ΔE 19.1 ± 0.7 kcal/mol
→ C=C(C)[C@H](O)S[C@@H](S)CC: ΔE 24.2 ± 0.7 kcal/mol
→ CCC(S)SC(O)=C(C)C: ΔE 18.5 ± 0.7 kcal/mol
→ C[C@H]1CSC(C)(C)[C@H](O)S1: ΔE 0.3 ± 0.7 kcal/mol
→ CCC(SC=O)SC(C)C: ΔE 7.7 ± 0.7 kcal/mol
**N=CCCF.c1ccncc1**
→ FCCC1NC2C=CN1C=C2: ΔE 26.4 ± 0.8 kcal/mol  ([4+2] cycloaddition)
→ FCC/C=N\C1C=CC=CN1: ΔE 13.9 ± 0.8 kcal/mol  (addition)
→ FCC/C=N\C1CC=CC=N1: ΔE 13.6 ± 0.8 kcal/mol  (addition)
→ N=C[C@H](CF)[C@@H]1C=CCC=N1: ΔE 10.6 ± 0.8 kcal/mol  (addition)
→ N=CC[C@H](F)[C@@H]1C=CCC=N1: ΔE 7.3 ± 0.8 kcal/mol  (addition)
→ N=CC[C@H](F)[C@H]1C=CCC=N1: ΔE 7.5 ± 0.8 kcal/mol  (addition)
→ FCC/C=N/C1CC=CC=N1: ΔE 10.2 ± 0.8 kcal/mol  (addition)
**C#CC(O)(CN)N=C=C**
→ N#CCC=C=C(O)CN: ΔE -31.2 ± 0.6 kcal/mol  ([3,3] sigmatropic shift)
→ C#CC(=O)CN.CC#N: ΔE -16.8 ± 0.6 kcal/mol
→ C#CN1C(=C)C1(O)CN: ΔE 22.2 ± 0.6 kcal/mol
**C=C1N=C(SC)BOC1Cl**
→ CS[C@]12BO[C@@H](Cl)C(=N1)C2: ΔE 50.1 ± 0.7 kcal/mol  (ring closure (ring of 4))
→ CC1=N[C@]2(BO[C@@H]1Cl)CS2: ΔE -4.8 ± 0.7 kcal/mol
**C#N.CC(=N)C(C)=O**
→ C=C(OC=N)C(C)=N: ΔE 3.6 ± 0.6 kcal/mol  (addition)
→ CC(=O)/C(C)=N\C=N: ΔE -4.8 ± 0.6 kcal/mol  (addition)
**CC(=N)C(C)(C)C**
→ C=C(N)C(C)(C)C: ΔE 4.3 ± 0.5 kcal/mol  ([1,3] hydrogen shift)
→ CC1(C)CC1(C)N: ΔE 14.1 ± 0.5 kcal/mol
→ C=C(C)C.C[C]N: ΔE 60.5 ± 0.5 kcal/mol
→ C.CC(C)(C)C#N: ΔE 1.9 ± 0.5 kcal/mol  (loss of methane)
→ CC#N.CC(C)C: ΔE 5.1 ± 0.5 kcal/mol
→ CNC(C)=C(C)C: ΔE 13.2 ± 0.5 kcal/mol  ([1,3] shift of a group)